Computed reactions, easiest found (gas phase, no zero-point energy; products apart; closed-shell steps only)

{
  "reactant": "C=CC1CC1=O",
  "reactions_kj_mol": [
    {
      "product": "C=CC=C.[C-]#[O+]",
      "reaction_energy": -91,
      "barrier": 115,
      "error": 1,
      "type": "retro-[2+1] cycloaddition"
    },
    {
      "product": "C/C=C\\C=C=O",
      "reaction_energy": -101,
      "barrier": 188,
      "error": 1
    }
  ]
}


{
  "reactant": "C[C@@]12OCON1C[C@@H](O)O2",
  "reactions_kj_mol": [
    {
      "product": "CC1(O)OCON1CC=O",
      "reaction_energy": 37,
      "barrier": 206,
      "error": 3
    },
    {
      "product": "C[C@@]1(OCO)N=C[C@@H](O)O1",
      "reaction_energy": -120,
      "barrier": 238,
      "error": 3
    },
    {
      "product": "C[C@@]12OC[OH+]N1[CH-][C@@H](O)O2",
      "reaction_energy": 437,
      "barrier": 445,
      "error": 3,
      "type": "hydrogen shift"
    }
  ]
}